Lowest calculated barriers found (electronic energies, gas phase; relative to separate molecules; products apart, ions in contact; from a machine-learned potential)

reactant: O=C=C(F)OC1=NCC1
product: [O-]C1=C(F)OC2=[N+]1CC2
barrier: 6 ± 3 kJ/mol
reaction energy: -14 ± 3 kJ/mol

reactant: O=C=C(F)OC1=NCC1
product: C=NC(=C)OC(F)=C=O
barrier: 157 ± 3 kJ/mol
reaction energy: 5 ± 3 kJ/mol

reactant: O=C=C(F)OC1=NCC1
product: O=C1CCN=C2OC12F
barrier: 245 ± 3 kJ/mol
reaction energy: -19 ± 3 kJ/mol

reactant: O=C=C(F)OC1=NCC1
product: C=C.N#COC(F)=C=O
barrier: 255 ± 9 kJ/mol
reaction energy: 120 ± 3 kJ/mol

---

reactant: C=C=CC#CS.C=C=[BH-]C#[O+]
product: C=C([BH-]=C=O)C(=C)C=C=C=[SH+]
barrier: 62 ± 3 kJ/mol
reaction energy: -114 ± 9 kJ/mol

reactant: C=C=CC#CS.C=C=[BH-]C#[O+]
product: C=C=CC#C[S-].C=CBC#[O+]
barrier: 75 ± 3 kJ/mol
reaction energy: 2 ± 9 kJ/mol